Computed reactions and their energies (gas phase, electronic energies; relative to separate molecules; ±0.6 kcal/mol)

# CC(=O)CO.c1cc[nH]c1
1. C/C(=C/O)OC1CC=CN1; ΔE = 13.6 kcal/mol  (addition)
2. CC(O)(CO)n1cccc1; ΔE = -10.9 kcal/mol  (addition)
3. O=C(CO)CC1C=CCN1; ΔE = 4.6 kcal/mol  (addition)

# C=C1CC(C)NCN1
1. C=NC(C)CC(C)=N; ΔE = 7.8 kcal/mol
2. C=NC(=C)CC(C)N; ΔE = 15.0 kcal/mol
3. CC1=NCNC(C)C1; ΔE = -6.2 kcal/mol  ([1,3] hydrogen shift)
4. C=NC(C)CC(=C)N; ΔE = 12.1 kcal/mol
5. CC1CC(=N)CCN1; ΔE = -7.9 kcal/mol  ([1,3] shift of a group)
6. C=CCC(=C)NCN; ΔE = 16.3 kcal/mol
7. C=C1[CH-]C(C)NC[NH2+]1; ΔE = 59.2 kcal/mol  (hydrogen shift)
8. C=C(C)NC/N=C/C; ΔE = 12.5 kcal/mol